Computed reactions, easiest found (gas phase, no zero-point energy; products apart; closed-shell steps only; machine-learned potential)

reactant: CC/N=C/P(C)C
product: C[CH-]/[NH+]=C/P(C)C
barrier: 68.4 ± 0.5 kcal/mol
reaction energy: 23.6 ± 0.5 kcal/mol

reactant: CC/N=C/P(C)C
product: CCN(C)/C=P/C
barrier: 80.2 ± 0.5 kcal/mol
reaction energy: 8.4 ± 0.5 kcal/mol

reactant: CC(=O)OC/N=C\C#N
product: C=NC(C#N)OC(C)=O
barrier: 36.4 ± 0.6 kcal/mol
reaction energy: 4.5 ± 0.6 kcal/mol

reactant: CC(=O)OC/N=C\C#N
product: CC(=O)O/C=N/C=C=N
barrier: 58.5 ± 0.6 kcal/mol
reaction energy: 19.9 ± 0.6 kcal/mol

reactant: CC(=O)OC/N=C\C#N
product: CC(=O)O/C=N/C1C=N1
barrier: 60.0 ± 2.1 kcal/mol
reaction energy: 33.5 ± 0.6 kcal/mol

reactant: CC(=O)OC/N=C\C#N
product: C=C1OCNC(C#N)O1
barrier: 63.4 ± 0.6 kcal/mol
reaction energy: 23.2 ± 0.6 kcal/mol

reactant: CC(=O)OC/N=C\C#N
product: C=C=O.N#C/C=N\CO
barrier: 76.2 ± 0.6 kcal/mol
reaction energy: 39.5 ± 0.6 kcal/mol

reactant: COC(=O)C/N=C\C1CC1
product: CC/C=C\N=C/C(=O)OC
barrier: 64.0 ± 2.1 kcal/mol
reaction energy: -7.1 ± 0.7 kcal/mol

reactant: COC(=O)C/N=C\C1CC1
product: CC/C=C/N=C\C(=O)OC
barrier: 65.1 ± 0.7 kcal/mol
reaction energy: -7.5 ± 0.7 kcal/mol

reactant: COC(=O)C/N=C\C1CC1
product: CCC=C=NCC(=O)OC
barrier: 65.5 ± 2.1 kcal/mol
reaction energy: -0.3 ± 0.7 kcal/mol

reactant: COC(=O)C/N=C\C1CC1
product: CO.O=C=C/N=C\C1CC1
barrier: 73.7 ± 0.7 kcal/mol
reaction energy: 40.4 ± 0.7 kcal/mol

reactant: COC(=O)C/N=C\C1CC1
product: COCCC1C=NCC1=O
barrier: 89.4 ± 0.7 kcal/mol
reaction energy: -6.3 ± 0.7 kcal/mol

reactant: N/C=N\CCl
product: C=NC=N.Cl
barrier: 18.3 ± 0.3 kcal/mol
reaction energy: 23.2 ± 0.3 kcal/mol

reactant: N/C=N\CCl
product: N=C/N=C\Cl.[H][H]
barrier: 69.1 ± 0.4 kcal/mol
reaction energy: 37.5 ± 0.4 kcal/mol

reactant: N/C=N\CCl
product: N[C]NCCl
barrier: 74.2 ± 0.4 kcal/mol
reaction energy: 24.1 ± 0.4 kcal/mol

reactant: C=NCCF
product: C=CN=C.F
barrier: 62.2 ± 0.4 kcal/mol
reaction energy: 9.8 ± 0.3 kcal/mol

reactant: C=NCCF
product: C=[NH+][CH-]CF
barrier: 70.6 ± 0.4 kcal/mol
reaction energy: 28.0 ± 0.3 kcal/mol

reactant: C=NCCF
product: FCN1CC1
barrier: 75.8 ± 0.4 kcal/mol
reaction energy: 10.4 ± 0.3 kcal/mol

reactant: C=NCCF
product: C=NC(C)F
barrier: 79.9 ± 0.4 kcal/mol
reaction energy: -8.3 ± 0.3 kcal/mol

reactant: C=NCCF
product: [C-]#[N+]CCF.[H][H]
barrier: 88.6 ± 0.4 kcal/mol
reaction energy: 31.6 ± 0.4 kcal/mol

reactant: C=NCCF
product: C1=NCC1.F
barrier: 93.3 ± 0.4 kcal/mol
reaction energy: 15.3 ± 0.4 kcal/mol

reactant: C=NCc1ccco1
product: C#N.C=C1CC=CO1
barrier: 53.1 ± 0.6 kcal/mol
reaction energy: 16.8 ± 0.6 kcal/mol

reactant: C=NCc1ccco1
product: C1=C[C@]23CN2C[C@H]1O3
barrier: 55.1 ± 0.6 kcal/mol
reaction energy: 49.9 ± 0.6 kcal/mol

reactant: C=NCc1ccco1
product: [CH2-]/[NH+]=C\c1ccco1
barrier: 65.0 ± 0.6 kcal/mol
reaction energy: 21.9 ± 0.6 kcal/mol

reactant: C=NCc1ccco1
product: C1=CC2(C=NC2)OC1
barrier: 78.4 ± 0.6 kcal/mol
reaction energy: 23.1 ± 0.6 kcal/mol

reactant: C=NCc1ccco1
product: C=NC=C=C/C=C\O
barrier: 83.0 ± 0.6 kcal/mol
reaction energy: 33.8 ± 0.6 kcal/mol

reactant: C=NCc1ccco1
product: C=N/C=C1\C=CCO1
barrier: 84.2 ± 0.6 kcal/mol
reaction energy: 8.6 ± 0.6 kcal/mol

reactant: C=NCc1ccco1
product: C=N/C=C1/C=CCO1
barrier: 86.8 ± 0.6 kcal/mol
reaction energy: 10.9 ± 0.6 kcal/mol

reactant: C/C=N/CC1CCC1
product: C=CNCC1CCC1
barrier: 68.1 ± 0.6 kcal/mol
reaction energy: 4.5 ± 0.6 kcal/mol

reactant: CP(C)C/N=C/CC#N
product: C=NCCC#N.C=PC
barrier: 45.3 ± 0.6 kcal/mol
reaction energy: 32.5 ± 0.6 kcal/mol

reactant: CP(C)C/N=C/CC#N
product: C=NC(CC#N)P(C)C
barrier: 51.3 ± 0.6 kcal/mol
reaction energy: 2.5 ± 0.6 kcal/mol

reactant: CP(C)C/N=C/CC#N
product: CP(C)CN/C=C/C#N
barrier: 59.0 ± 0.6 kcal/mol
reaction energy: -2.0 ± 0.6 kcal/mol

reactant: CP(C)C/N=C/CC#N
product: CP1CNC(CC#N)C1
barrier: 85.9 ± 0.6 kcal/mol
reaction energy: -11.2 ± 0.6 kcal/mol